Computed reactions, easiest found (electronic energies, gas phase; products apart; ±0.6 kcal/mol)

Reactant: CC1=C(C)[SiH](C)C=C1
Product: CC1=CC[Si](C)=C1C
Reaction energy: 20.9 kcal/mol
Barrier: 40.8 kcal/mol

Reactant: CC1=C(C)[SiH](C)C=C1
Product: C.C=C1C=C[SiH]=C1C
Reaction energy: 46.2 kcal/mol
Barrier: 101.0 kcal/mol

Reactant: CC1=C(C)[SiH](C)C=C1
Product: C#C[SiH](C)/C(C)=C/C
Reaction energy: 25.8 kcal/mol
Barrier: 105.7 kcal/mol